Computed reactions, easiest found (gas phase, no zero-point energy; reactants and products apart; closed-shell steps only; machine-learned potential)

# CC1(F)N=C1F.Cn1occon1C
→ Cn1occon1CC(C)(F)C(=N)F: energy change -180 ± 4 kJ/mol, Ea = 285 ± 4 kJ/mol


# NC(Cl)CF
→ Cl.N=CCF: energy change 78 ± 1 kJ/mol, Ea = 134 ± 2 kJ/mol
→ NC(F)CCl: energy change -20 ± 1 kJ/mol, Ea = 184 ± 2 kJ/mol
→ C=C(N)Cl.F: energy change 50 ± 1 kJ/mol, Ea = 292 ± 2 kJ/mol


# CN1OCCC/C1=C\Br
→ C/N=C(\CBr)CCC=O: energy change -145 ± 3 kJ/mol, Ea = 182 ± 3 kJ/mol


# C=CCCS/C(F)=C\F
→ C=CC=C.FCC(F)=S: energy change 44 ± 3 kJ/mol, Ea = 178 ± 3 kJ/mol


# C[C@@H]1N[C@H]1/C(Cl)=C/F
→ C/C=[NH+]/[CH-]/C(Cl)=C/F: energy change 76 ± 2 kJ/mol, Ea = 167 ± 2 kJ/mol
→ C/C=[NH+]\[CH-]/C(Cl)=C/F: energy change 72 ± 2 kJ/mol, Ea = 205 ± 2 kJ/mol
→ CC(=N)/C=C(/Cl)CF: energy change -75 ± 2 kJ/mol, Ea = 235 ± 9 kJ/mol
→ C/C=N\C=C(\Cl)CF: energy change -47 ± 2 kJ/mol, Ea = 276 ± 2 kJ/mol
→ C=CC(N)/C(Cl)=C/F: energy change -24 ± 2 kJ/mol, Ea = 302 ± 2 kJ/mol
→ C[C@]12N[C@H]1[C@@]2(Cl)CF: energy change 96 ± 2 kJ/mol, Ea = 324 ± 9 kJ/mol


# NC1=[N+]=CC[BH-]1Cl
→ NC1N=CCB1Cl: energy change 25 ± 2 kJ/mol, Ea = 66 ± 2 kJ/mol
→ NC1=NC(Cl)CB1: energy change 105 ± 2 kJ/mol, Ea = 152 ± 2 kJ/mol
→ NC1=NCCB1Cl: energy change -44 ± 2 kJ/mol, Ea = 163 ± 2 kJ/mol
→ Cl.NC1=NC=CB1: energy change 194 ± 2 kJ/mol, Ea = 199 ± 2 kJ/mol
→ Cl.N=C1BCC=N1: energy change 203 ± 2 kJ/mol, Ea = 264 ± 2 kJ/mol


# C=C1C[C@@H](CF)[C@H](C)C1
→ C=CC(CF)CC(=C)C: energy change 74 ± 3 kJ/mol, Ea = 281 ± 3 kJ/mol
→ C=C(C)C/C(C)=C\CF: energy change 63 ± 3 kJ/mol, Ea = 352 ± 9 kJ/mol


# C[C@@H]1O[C@](C)(/C=N\O)[Si@@H]1S
→ CCO[C@]1(C)C=N[OH+][Si@@H]1[S-]: energy change -36 ± 3 kJ/mol, Ea = 174 ± 3 kJ/mol
→ C[C@H](/C=N\O)O[C@@H](C)[SiH]=S: energy change 17 ± 3 kJ/mol, Ea = 206 ± 3 kJ/mol
→ CCO[C@]1(C)C=N[OH+][Si@H]1[S-]: energy change -34 ± 3 kJ/mol, Ea = 222 ± 3 kJ/mol
→ CCOC(C)(/C=N\O)[SiH]=S: energy change 42 ± 3 kJ/mol, Ea = 226 ± 3 kJ/mol
→ C=C[Si@@H](S)[C@](C)(O)/C=N\O: energy change -24 ± 3 kJ/mol, Ea = 258 ± 3 kJ/mol
→ C=C(/C=N\O)[Si@H](S)[C@H](C)O: energy change -36 ± 3 kJ/mol, Ea = 268 ± 3 kJ/mol